Computed reactions and their energies (gas phase, electronic energies; reactants and products apart; closed-shell steps only; from a machine-learned potential)

{"reactant": "CC(C)CNC(C)CS", "reactions_kcal_mol": [{"product": "C=CCS.CC(C)CN", "reaction_energy": 21.3, "error": 0.6}, {"product": "CCC(S)NCC(C)C", "reaction_energy": -0.9, "error": 0.6}, {"product": "C=S.CCNCC(C)C", "reaction_energy": 29.8, "error": 0.6}, {"product": "C.CC(C)C/N=C/CS", "reaction_energy": 14.2, "error": 0.6, "type": "loss of methane"}, {"product": "C.CC(C)CN/C=C/S", "reaction_energy": 16.6, "error": 0.6, "type": "loss of methane"}, {"product": "C/C=N\\CC(C)C.CS", "reaction_energy": 19.7, "error": 0.6, "type": "loss of methanethiol"}, {"product": "C=NC(C)CS.CCC", "reaction_energy": 18.9, "error": 0.6}]}

{"reactant": "NC(C#CBr)=C(O)O", "reactions_kcal_mol": [{"product": "NC(=C=CBr)C(=O)O", "reaction_energy": -27.2, "error": 0.6, "type": "[1,5] hydrogen shift"}, {"product": "NC(=C=O)C#CBr.O", "reaction_energy": 24.9, "error": 0.6, "type": "loss of water"}, {"product": "NC(C#CBr)C(=O)O", "reaction_energy": -13.1, "error": 0.6, "type": "[1,3] hydrogen shift"}]}

{"reactant": "C/C=C(\\SC=O)N(C)NS", "reactions_kcal_mol": [{"product": "CC(C=O)C(=S)N(C)NS", "reaction_energy": -13.2, "error": 0.7, "type": "[1,3] shift of a group"}, {"product": "C/C=C(\\SC=O)[NH+](C)N[S-]", "reaction_energy": 26.7, "error": 0.7, "type": "[1,3] hydrogen shift"}, {"product": "CC/C(=N\\C)SC=O.N=S", "reaction_energy": 9.7, "error": 2.1}, {"product": "C=CC(=S)N(C)NS.C=O", "reaction_energy": 17.8, "error": 0.7, "type": "loss of formaldehyde"}, {"product": "C[C@@H]1SNN(C)[C@H]1SC=O", "reaction_energy": -18.1, "error": 0.7}]}

{"reactant": "C=CC(=S)ON.O=C1CCNC1", "reactions_kcal_mol": [{"product": "NOC1=CCOC2(CCNC2)S1", "reaction_energy": -5.7, "error": 0.8, "type": "[4+2] cycloaddition"}, {"product": "NOC1=CCC2(CCNC2)OS1", "reaction_energy": 2.1, "error": 0.8, "type": "[4+2] cycloaddition"}, {"product": "C=CC(S)(ON)OC1=CNCC1", "reaction_energy": 11.7, "error": 0.8, "type": "addition"}, {"product": "C[C@@H](C(=S)ON)[C@H]1CNCC1=O", "reaction_energy": -25.4, "error": 0.8, "type": "addition"}]}

{"reactant": "CCSC1(C=S)CCCO1", "reactions_kcal_mol": [{"product": "CC=S.S/C=C1\\CCCO1", "reaction_energy": 18.5, "error": 0.7}, {"product": "CCS/C(=C/S)CCC=O", "reaction_energy": -0.6, "error": 0.7}, {"product": "C=CCC(O)(C=S)SCC", "reaction_energy": 6.4, "error": 0.7}]}

{"reactant": "C[BH2-][O+]1CC1C1=CC1", "reactions_kcal_mol": [{"product": "CBOCCC1=CC1", "reaction_energy": -65.6, "error": 0.6}, {"product": "BOCC(C)C1=CC1", "reaction_energy": -54.4, "error": 0.6}, {"product": "CBOC(C)C1=CC1", "reaction_energy": -66.5, "error": 0.6}]}